Computed reactions, easiest found (gas phase, electronic energies; reactants and products apart; closed-shell steps only)

product, barrier, reaction energy (eV)

C[C@]1(CON)C[C@]2(O)C[C@]12F
C[C@]1(CO)C=C(O)C[C@]1(N)F	2.69 ± 0.09	-3.56 ± 0.03
C[C@]1(C=O)C[C@]2(O)C[C@@]21F.N	3.29 ± 0.03	-1.35 ± 0.03
CC(C)(CON)C1(F)CC1=O	3.57 ± 0.04	+0.02 ± 0.03


CN=C=C(C)N(CN)OC
C/N=C\C(C)=N/CN.C=O	1.18 ± 0.03	-1.36 ± 0.03
C=N.CN=C=C(C)NOC	2.61 ± 0.03	+0.96 ± 0.03


C=C=CC(N)O.CNC#CO
C=C(CC(N)O)C(=C=O)NC	0.60 ± 0.03	-3.07 ± 0.03
CN/C(=C\O)CC#CC(N)O	1.38 ± 0.04	-2.23 ± 0.03


CC1(F)CN1N
CC(C)(F)N=N	1.83 ± 0.02	-0.90 ± 0.02
CC1=[N+]([NH-])C1.F	2.25 ± 0.02	+1.94 ± 0.02
C=C(F)CNN	2.65 ± 0.02	-0.28 ± 0.02
CC/C(F)=N/N	2.87 ± 0.09	-1.15 ± 0.02


NOC/C(S)=C/CCO
C=C(S)CCCO.N=O	2.04 ± 0.03	+1.09 ± 0.03
C=CC(S)CON.C=O	2.11 ± 0.03	+1.01 ± 0.03
NOCC(=S)CCCO	2.24 ± 0.03	-0.10 ± 0.03
[NH-]OCC(=[SH+])CCCO	2.39 ± 0.09	+1.87 ± 0.09
NOCC(=S)/C=C\CO.[H][H]	2.53 ± 0.03	+1.48 ± 0.03
C=CC(=S)CON.CO	2.80 ± 0.03	+1.06 ± 0.03
C=C/C=C(\S)CON.O	3.19 ± 0.03	+0.34 ± 0.03


N=C1CC=C(SN=O)C1
O=NSC1=CC[C@H]2N[C@@H]12	3.17 ± 0.09	+0.83 ± 0.03
C/C(=C\CC#N)SN=O	4.01 ± 0.03	+0.07 ± 0.03
C/C=C(\CC#N)SN=O	4.05 ± 0.03	+0.07 ± 0.03
N[C@]12C=C(SN=O)[C@H]1C2	4.89 ± 0.03	+2.04 ± 0.03


CN(C)C1NCCCO1
CN(C)/C=N\CCCO	2.15 ± 0.03	+0.34 ± 0.03
C=CCNC(O)N(C)C	3.59 ± 0.03	+0.46 ± 0.03
CN(C)C1N=CCCO1.[H][H]	4.71 ± 0.03	+1.34 ± 0.03


C#CC1=C(N=C)OO1
C1=CCN=C2OOC=12	1.53 ± 0.03	+0.74 ± 0.02